Calculated relative energies of isomers, kJ/mol (gas phase, no zero-point energy; best shapes found; machine-learned potential, ±2 kJ/mol)

| isomer | energy |
|---|---|
| CC(=O)C=C1CCC1 | 0 |
| CC1C(=O)C12CCC2 | 115 |
| CC1OC1=C1CCC1 | 151 |

---

| isomer | energy |
|---|---|
| CN([SiH3])C(C)(C)C(N)=O | 0 |
| CO/C(N)=C(/C)N(C)[SiH3] | 152 |
| COC(N)/C(C)=[N+](/C)[SiH2-] | 258 |